Computed reactions and barriers (gas phase, no zero-point energy; relative to the pair in contact; products in contact; machine-learned potential)

C=[N+]([O-])[O-:2].S=[C:1]=NCOc1ccccc1 → C=[N+]([O-])[O:2]/[C:1]([S-])=N\COc1ccccc1 (addition): formed C1–O2; barrier 9.6 ± 1.1 kcal/mol, energy change 5.2 ± 1.1 kcal/mol

S=[C:1]=NCOc1ccccc1.[O-][N+]([O-])=[CH2:2] → O=[N+]([O-])[CH2:2]/[C:1]([S-])=N\COc1ccccc1 (addition): formed C1–C2; barrier 10.5 ± 1.1 kcal/mol, energy change -14.6 ± 1.1 kcal/mol

C=[N+]([O-])[O-:3].S=C=N[CH2:1][O:2]c1ccccc1 → C=[N+]([O-])[O:3][CH2:1]N=C=S.c1ccc([O-:2])cc1 (substitution at carbon): broken C1–O2; formed C1–O3; barrier 35.1 ± 1.1 kcal/mol, energy change 11.1 ± 1.1 kcal/mol

C(=NCOc1ccccc1)=[S:1].C=[N+:2]([O-])[O-:3] → C(=NCOc1ccccc1)=[S:1]=[O:3].C=[N:2][O-] (substitution at oxygen): broken N2–O3; formed S1–O3; barrier 55.0 ± 1.1 kcal/mol, energy change 43.6 ± 2.3 kcal/mol


C/C=C/C[OH:1].[O-][N+]([O-])=[CH2:2] → C/C=C/C[O-:1].O=[N+]([O-])[CH3:2] (hydrogen transfer between molecules): broken O1–H3; formed H3–C2; barrier 16.7 ± 0.6 kcal/mol, energy change 16.1 ± 0.6 kcal/mol

C/[CH:2]=[CH:1]/CO.[O-][N+](=[CH2:3])[O-:4] → C[C@@H:2]1[C@@H:1](CO)[O:4]N([O-])[CH2:3]1 ([3+2] cycloaddition): formed C1–O4, C2–C3; barrier 25.7 ± 0.7 kcal/mol, energy change -7.5 ± 0.7 kcal/mol

C/[CH:2]=[CH:1]/CO.[O-][N+](=[CH2:3])[O-:4] → C[C@@H:2]1[C@@H:1](CO)[CH2:3]N([O-])[O:4]1 ([3+2] cycloaddition): formed C1–C3, C2–O4; barrier 27.2 ± 0.7 kcal/mol, energy change -8.3 ± 0.7 kcal/mol